Calculated relative energies of isomers, eV (electronic energies, gas phase; best shapes found; from a machine-learned potential, ±0.03 eV)

| isomer | energy |
|---|---|
| C=C(S)C(=C)OCOC | 0.00 |
| COCOC1=C(S)CC1 | 0.23 |
| COC/[O+]=C1\CCC1[S-] | 2.37 |

| isomer | energy |
|---|---|
| [SiH3]C/C=C/Cc1ccccc1 | 0.00 |
| [SiH3]CC1=CCC2=CCC=CC12 | 0.75 |
| [SiH3]/C=C/[C@@H]1C[C@@]12C=CC=CC2 | 1.69 |
| [SiH3]C[C@@H]1[C@@H]2C=C[C@H]3C(=C2)C[C@@H]13 | 2.85 |

| isomer | energy |
|---|---|
| N[C@]1(F)OC[C@@H](C=O)N1S | 0.00 |
| NC(=S)N(F)C(C=O)CO | 1.48 |
| NC(=S)OCC(C=O)NF | 1.53 |
| O[C@H]1N[C@@]2(S)OC[C@@H]1N2F | 1.84 |
| N[C@@]1(S)OC[C@@H](C=O)N1F | 1.88 |
| N=C(S)N(F)C(C=O)CO | 2.25 |

| isomer | energy |
|---|---|
| C=C1C[C@@H](O)CC[C@H]1F | 0.00 |
| CC1=C[C@@H](O)C[C@@H]1CF | 0.19 |
| C[C@@H]1C[C@@H](O)C/C1=C\F | 0.28 |
| C[C@@]12C[C@@H](O)C[C@@H]1[C@H]2F | 0.68 |
| CC1(C)[C@H](F)[C@H]1CC=O | 0.90 |
| C[C@@H]1[C@@H](F)[C@]1(C)CC=O | 0.92 |

| isomer | energy |
|---|---|
| N=C(S)C(=N)OCC=O | 0.00 |
| NC(=S)C1=NOCCO1 | 0.78 |
| N=C(S)C1=NOCCO1 | 1.27 |
| C=CONC(=O)C(=N)S | 1.32 |

| isomer | energy |
|---|---|
| C[C@@H](Cl)[C@]1(F)COC(=O)CS1 | 0.00 |
| O=C1CS[C@@](F)(CO)[C@H](Cl)C1 | 0.22 |
| OC[C@]1(F)SC=C(O)C[C@H]1Cl | 0.58 |
| OC[C@]1(F)SCC(O)=C[C@H]1Cl | 0.67 |
| O=C(CS)C/C(Cl)=C(\F)CO | 1.20 |
| CS[C@@](F)(CO)[C@H](Cl)C=C=O | 1.44 |

| isomer | energy |
|---|---|
| CCC(=C/NC)/C(F)=N/C | 0.00 |
| CCN(C)/C(F)=C(\C)C=N | 0.50 |
| CCN(C)/C(F)=C/C=N/C | 0.62 |
| CCN(C)C(F)=C=CNC | 1.65 |

| isomer | energy |
|---|---|
| CB(F)C(F)C(Cl)=C=C=CO | 0.00 |
| CB1[C@@H](F)C(Cl)=C[C@@]2(F)O[C@@H]12 | 0.68 |
| CB1[C@@H](F)C(Cl)=C=C(F)[C@H]1O | 2.00 |

| isomer | energy |
|---|---|
| C#C/N=C(\C)NC(C)N | 0.00 |
| C=C=NC(=C)NC(C)N | 0.24 |
| C#C[N-]/C(C)=N\C(C)[NH3+] | 1.61 |

| isomer | energy |
|---|---|
| C=CC(SC)S(C)=O | 0.00 |
| CS/C=C/COSC | 0.13 |
| C=C[C-](SC)[S+](C)O | 0.88 |
| C=CC(SC)[S+]([CH2-])O | 1.33 |